Lowest calculated barriers found (electronic energies, gas phase; reactants and products apart; closed-shell steps only; machine-learned potential, ±3 kJ/mol)

C=CNC(F)F
  C=C/N=C\F.F   barrier 204 kJ/mol, reaction energy 63 kJ/mol
  C=C/N=C/F.F   barrier 237 kJ/mol, reaction energy 66 kJ/mol
  C/C=N/C(F)F   barrier 281 kJ/mol, reaction energy -14 kJ/mol
  C#C.NC(F)F   barrier 495 kJ/mol, reaction energy 144 kJ/mol
C=C(CC)NN(CC)CF
  C/C=N/CF.CCC(C)=N   barrier 186 kJ/mol, reaction energy -42 kJ/mol
  CC/N=C/F.CCC(C)=N   barrier 194 kJ/mol, reaction energy -39 kJ/mol
  C/C=N\CF.CCC(C)=N   barrier 199 kJ/mol, reaction energy -21 kJ/mol
  CC/C(C)=N\N(CC)CF   barrier 260 kJ/mol, reaction energy -19 kJ/mol
  C=C=NN(CC)CF.CC   barrier 476 kJ/mol, reaction energy 124 kJ/mol
C=CC=C.CC(=O)/C=C\C#N
  CC(=O)[C@@H]1CC=CC[C@@H]1C#N   barrier 76 kJ/mol, reaction energy -186 kJ/mol
  CC1(/C=C\C#N)CC=CCO1   barrier 112 kJ/mol, reaction energy -88 kJ/mol
  CC(=O)/C=C\C1=NCC=CC1   barrier 123 kJ/mol, reaction energy -90 kJ/mol
  C=CCCOC(=C)/C=C\C#N   barrier 177 kJ/mol, reaction energy -23 kJ/mol
  C=C=CCC(C)(O)/C=C\C#N   barrier 187 kJ/mol, reaction energy 3 kJ/mol
  C=C[C@@H]1CN=C=C[C@@H]1C(C)=O   barrier 190 kJ/mol, reaction energy 83 kJ/mol
  C=CCCOC(C)=C=CC#N   barrier 229 kJ/mol, reaction energy 46 kJ/mol
  C=C=CC/N=C/C=C\C(C)=O   barrier 231 kJ/mol, reaction energy 45 kJ/mol